Lowest calculated barriers found (gas phase, electronic energies; reactants and products apart; closed-shell steps only)

**CN=C=C(F)OC**

| product | barrier (eV) | reaction energy (eV) |
|---|---|---|
| C=[O+][C-](F)/C=N\C | 1.87 ± 0.02 | 1.06 ± 0.09 |
| C[NH+]1[C-]=C(F)OC1 | 2.17 ± 0.02 | 0.99 ± 0.02 |
| C=N/C=C(\F)OC | 3.02 ± 0.02 | -0.83 ± 0.02 |


**CC1=C[C@@H](C)CC[C@H]1Cl**

| product | barrier (eV) | reaction energy (eV) |
|---|---|---|
| CC1=CC(C)CC=C1.Cl | 2.12 ± 0.03 | 0.80 ± 0.03 |
| C[C@H]1[C@H](Cl)[C@@H]2C[C@H](C)[C@H]12 | 3.90 ± 0.09 | 1.36 ± 0.03 |


**COC/[O+]=C1/C=C(Br)C(=O)O1**

| product | barrier (eV) | reaction energy (eV) |
|---|---|---|
| C=[O+]COC1C=C(Br)C(=O)O1 | 1.60 ± 0.03 | 0.81 ± 0.03 |


**C[C@@H](O)[C@H](S)CN1CCNS1**

| product | barrier (eV) | reaction energy (eV) |
|---|---|---|
| C/C=C(/S)CN1CCNS1.O | 3.01 ± 0.03 | 0.59 ± 0.03 |
| CC(O)/C=C/N1CCNS1.S | 3.16 ± 0.03 | 0.82 ± 0.03 |
| C[C@@H](O)[C@H](S)/C=N/CCNS | 3.45 ± 0.09 | 0.17 ± 0.03 |
| CC(C=O)CN1CCNS1.S | 3.60 ± 0.03 | 0.51 ± 0.03 |
| CC=O.SCCN1CCNS1 | 4.07 ± 0.03 | 0.67 ± 0.03 |


**C=NC(C=O)C1=CS1**

| product | barrier (eV) | reaction energy (eV) |
|---|---|---|
| C#N.O=C/C=C1/CS1 | 1.32 ± 0.02 | -1.27 ± 0.02 |
| C=NC=C=CSC=O | 1.32 ± 0.02 | -1.10 ± 0.02 |
| C=NC(C=O)C=C=S | 1.42 ± 0.02 | -1.31 ± 0.02 |
| C=N/C(C=O)=C/C=S | 1.57 ± 0.02 | -1.68 ± 0.03 |
| C1=C(C2=NCOC2)S1 | 2.28 ± 0.02 | -0.55 ± 0.02 |


**CC1(N)CON=C(N)O1**

| product | barrier (eV) | reaction energy (eV) |
|---|---|---|
| C=C(C)N.NC(=O)N=O | 1.98 ± 0.03 | 1.34 ± 0.03 |
| CC1(N)CONC(=N)O1 | 2.32 ± 0.03 | 0.33 ± 0.03 |
| CC(N)(C=O)OC(=N)N | 2.77 ± 0.09 | -1.37 ± 0.03 |
| CC(N)(O)CON=C=N | 2.94 ± 0.03 | 1.28 ± 0.03 |
| C=C1CON=C(N)O1.N | 3.37 ± 0.03 | 1.13 ± 0.03 |


**C#CC(C)N(C)CC=C**

| product | barrier (eV) | reaction energy (eV) |
|---|---|---|
| CC1=C=CC(C)CN1C | 2.19 ± 0.03 | -0.24 ± 0.03 |
| C#CC(C)N=C.C=CC | 2.27 ± 0.03 | 0.59 ± 0.03 |


**BC1N=C(O)C1=C**

| product | barrier (eV) | reaction energy (eV) |
|---|---|---|
| C=C1[BH2-]C=NC1=[OH+] | 0.36 ± 0.02 | -0.58 ± 0.02 |
| BC1NC(=O)C1=C | 2.13 ± 0.02 | -0.65 ± 0.02 |


**C/C(C=N)=C(/C)N=N**

| product | barrier (eV) | reaction energy (eV) |
|---|---|---|
| C=C(C=N)/C(C)=N\N | 1.29 ± 0.02 | -0.08 ± 0.02 |
| CC1=NNC1(C)C=N | 1.82 ± 0.03 | 0.24 ± 0.03 |
| C=C(N=N)/C(C)=C\N | 2.11 ± 0.02 | 0.19 ± 0.02 |


**C[C@@H]1O[C@@H]1Cl.OC#CBNS**

| product | barrier (eV) | reaction energy (eV) |
|---|---|---|
| C[C@H](C(BNS)=C=O)[C@H](O)Cl | 1.23 ± 0.04 | -2.93 ± 0.03 |
| C[C@@H]1O[C@@H]1Cl.O=C=CBNS | 1.29 ± 0.03 | -1.50 ± 0.03 |
| C[C@@H]1O[C@@]1(Cl)[C@H](BNS)[C]O | 2.72 ± 0.09 | 0.16 ± 0.03 |


**CC1=C[C@@H]2N[C@]12CF**

| product | barrier (eV) | reaction energy (eV) |
|---|---|---|
| Cc1cc[nH]c1CF | 1.45 ± 0.09 | -2.92 ± 0.02 |
| C=C1C=CC1(N)CF | 2.35 ± 0.02 | -0.89 ± 0.02 |


**CCC(O)S.S=C=C=CCCl**

| product | barrier (eV) | reaction energy (eV) |
|---|---|---|
| CC[C@@H](O)S[C@@H](C=C=S)CCl | 1.51 ± 0.03 | -1.40 ± 0.03 |